Lowest calculated barriers found (electronic energies, gas phase; reactants and products apart; closed-shell steps only; machine-learned potential)

CC(=O)C(C)O.NC(N)ONS

| product | barrier (kJ/mol) | reaction energy (kJ/mol) |
|---|---|---|
| C[C@@H](O)[C@](C)(O)N(S)OC(N)N | 221 ± 4 | -46 ± 4 |

C=CC([Se]C)B(O)O

| product | barrier (kJ/mol) | reaction energy (kJ/mol) |
|---|---|---|
| C[Se]/C=C\CB(O)O | 183 ± 2 | -6 ± 2 |
| C[Se][C@@H]1C[C@H]1B(O)O | 284 ± 9 | +33 ± 2 |
| C=CC[Se]C.O=BO | 300 ± 2 | +111 ± 2 |
| C[Se]C1CCOB1O | 328 ± 2 | -18 ± 2 |